Lowest calculated barriers found (gas phase, electronic energies; reactants and products apart; closed-shell steps only)

Reactions of O=C1C=CCC(Br)=N1

| product | barrier (kcal/mol) | reaction energy (kcal/mol) |
|---|---|---|
| Br.O=C1C=CC=C=N1 | 62.9 ± 0.6 | +47.0 ± 0.6 |
| C=CC=C=O.N#CBr | 65.8 ± 0.6 | +45.9 ± 0.6 |
| OC1=C=CCC(Br)=N1 | 72.3 ± 0.6 | +61.4 ± 0.6 |
| Oc1cccc(Br)n1 | 82.9 ± 0.6 | -20.6 ± 0.6 |

* * *

Reactions of O=[N+]([O-])Oc1cccc(CCl)c1

| product | barrier (kcal/mol) | reaction energy (kcal/mol) |
|---|---|---|
| O=NOC1C(=O)C=CC=C1CCl | 32.6 ± 2.2 | -9.4 ± 0.8 |
| O=NOC1C=CC(CCl)=CC1=O | 32.8 ± 2.2 | -8.2 ± 0.8 |

* * *

Reactions of S=C=CN1CO1.SC1=CC1Br

| product | barrier (kcal/mol) | reaction energy (kcal/mol) |
|---|---|---|
| [S-]/C(=C\N1CO1)[C@@H]1C(=[SH+])[C@H]1Br | 10.1 ± 0.8 | -0.8 ± 2.2 |

* * *

Reactions of COc1cccc(Cc2ccncc2)c1

| product | barrier (kcal/mol) | reaction energy (kcal/mol) |
|---|---|---|
| C=O.c1ccc(Cc2ccncc2)cc1 | 108.2 ± 1.1 | +13.5 ± 1.1 |

* * *

Reactions of CS(=O)(=O)Cc1cccc(C(=O)N=[N+]=[N-])c1

| product | barrier (kcal/mol) | reaction energy (kcal/mol) |
|---|---|---|
| CS(=O)(=O)Cc1cccc(N=C=O)c1.N#N | 31.6 ± 1.1 | -53.1 ± 1.1 |

* * *

Reactions of O[C@@H]1PNOC[C@H]1Cl

| product | barrier (kcal/mol) | reaction energy (kcal/mol) |
|---|---|---|
| N=[PH]1OCC(Cl)C1O | 47.5 ± 2.1 | -47.1 ± 0.6 |
| N=P[C@@H](O)[C@H](Cl)CO | 56.6 ± 0.6 | -27.8 ± 0.6 |
| [O-][NH+]1CC(Cl)C(O)P1 | 65.5 ± 2.1 | +19.9 ± 0.6 |

* * *

Reactions of C[C@@H]1C(C)(C)O[C@@]1(C)N

| product | barrier (kcal/mol) | reaction energy (kcal/mol) |
|---|---|---|
| C/C=C(\C)N.CC(C)=O | 42.3 ± 0.7 | +10.8 ± 0.6 |
| CC(=N)C(C)C(C)(C)O | 55.4 ± 0.6 | -6.3 ± 0.6 |
| CC(N)=O.CC=C(C)C | 56.3 ± 0.6 | -2.9 ± 0.6 |
| C.CC1C(=N)OC1(C)C | 88.7 ± 0.6 | +9.7 ± 0.6 |

* * *

Reactions of C=C(C)C(=N)NC=O

| product | barrier (kcal/mol) | reaction energy (kcal/mol) |
|---|---|---|
| C=C(C)/C(N)=N\C=O | 44.1 ± 0.6 | +4.8 ± 0.6 |
| C=C(C)C(=N)/N=C/O | 46.8 ± 0.6 | +12.4 ± 0.6 |
| C=C(C)C(=N)N.[C-]#[O+] | 56.7 ± 0.6 | +8.7 ± 0.6 |
| C=C1CC(O)NC1=N | 58.7 ± 0.6 | +2.0 ± 0.6 |
| CC1(C)N/C1=N\C=O | 77.8 ± 0.6 | +31.7 ± 0.6 |
| CC1COC=NC1=N | 87.3 ± 0.6 | +2.6 ± 0.6 |
| C=CC.N=C=NC=O | 91.9 ± 0.6 | +32.8 ± 0.6 |